Loss of propene, calculated (electronic energies, gas phase; products apart; closed-shell steps only; ±0.7 kcal/mol)

barrier, reaction energy in kcal/mol
CC(C)N(C#CO)C(C)O | C=CC.CC(O)N=C=CO | 54 | 8
C=CCC(=O)N(C)CC(=O)O | C=CC.CN1CC(=O)OC1=O | 80 | 6
CCCN(C)C(C)=O | C/N=C(\C)O.C=CC | 64 | 31
CCCC(C#N)(CO)[SiH2]CC | C=CC.CC[SiH2]C(=C=N)CO | 69 | 45
CC(C)C1(F)C=C(N)CC1 | C=CC.NC1C=C(F)CC1 | 74 | 37
C=CCN(CN)CS | C=CC.N/C=N\CS | 61 | 1